Addition, calculated (gas phase, electronic energies; relative to separate molecules; closed-shell steps only; from a machine-learned potential)

(barrier, reaction energy; kJ/mol)
B1CC=NC1.Cc1nsc(Br)c1Cl | CC1=C(Cl)C(Br)SN1B1CC=NC1 | 155 ± 4 | -155 ± 4
C=C/C(O)=C\O.COCCS | C/C=C(\O)C(O)SCCOC | 172 ± 9 | -128 ± 3
BC(C)(C)C.CC(C)=CNS | CC(C)(C)BC(C)(C)CNS | -19 ± 3 | -104 ± 3
C/N=N\CNC.CCC1=CN1C | CCC1(N(CNC)[N-]C)C=[N+]1C | 98 ± 4 | -5 ± 9
C=CN1NC1C.N/C=C/OCCl | C[C@H]1NN1CC[C@@H](C=N)OCCl | 150 ± 4 | -126 ± 4
C=C=CCS.CC(Cl)=C(N)N | C=C[C@H](CS)[C@@](C)(Cl)C(=N)N | 136 ± 3 | -178 ± 3
CC1CC=C1F.N=N[C@H]1C[C@H]1F | C[C@H]1C[C@@H](N/N=C2/C[C@H]2F)[C@@H]1F | 182 ± 4 | -74 ± 4
C#CCC(=O)S.CSC(C)(O)Cl | C#CC[C@](O)(S)O[C@](C)(Cl)SC | 181 ± 4 | +21 ± 4
C/C(O)=C(/C)Cl.C[C@H]1C[C@H]1N=S | CC(=O)[C@](C)(Cl)SN[C@@H]1C[C@@H]1C | 3 ± 9 | -176 ± 9
CC(=O)C1C=C1.O[C@H]1C[C@@H]1Cl | CC(=O)[C@@H]1C[C@H]1O[C@H]1C[C@@H]1Cl | 182 ± 3 | -180 ± 3
C=C(Cl)C1=CC1.CCSN[SiH3] | C=C(Cl)C1(C(C)SN[SiH3])CC1 | 171 ± 9 | -200 ± 3
C=NBC.NN1C(=O)P1F | C=NB(C)OC1N(N)P1F | 72 ± 3 | -163 ± 3
C=C=NB=O.C[C@H](P)[C@H]1NO1 | C=C=NB(O)C[C@H](P)[C@H]1NO1 | 199 ± 3 | -92 ± 3
CC/C=C/PC.NC1SC=C1Br | CC[C@H](/C=P/C)[C@H]1S[C@H](N)[C@@H]1Br | 104 ± 4 | -123 ± 4
CC(O)O.N=CCF | C[C@H](O)O[C@H](N)CF | 185 ± 2 | -77 ± 2
C=C(C)C(O)=S.CC/N=C(\C)S | C/C=N/C(C)(S)C(C)(C)C(O)=S | 120 ± 4 | -71 ± 4
Cc1oc(=O)sc1O.Clc1ncno1 | C[C@]1([C@@]2(Cl)NC=NO2)OC(=O)SC1=O | 94 ± 4 | -97 ± 4
C=C(O)C1=CC1.ClC1=CCCC1 | C=C(O)C1(C2CCC=C2Cl)CC1 | 122 ± 4 | -199 ± 4
CC1=CNOC1.N[C@H]1SC[C@@H]1F | C[C@@]1(N[C@H]2SC[C@@H]2F)CNOC1 | 253 ± 4 | -78 ± 4
CC(F)/C=C/N.CC1CSN1O | C[C@H](F)[C@H](CN)ON1SC[C@H]1C | 248 ± 4 | -53 ± 4
C=C=CCS.CC(Cl)=C(N)N | C=C(Cl)C(N)(N)C(=C)CCS | 168 ± 3 | -105 ± 3
FC1(Cl)C=C1.O=C1C=CC1 | OC1=C[C@H](C2=C[C@]2(F)Cl)C1 | 301 ± 3 | -76 ± 3
CC#CPCN.O=C(O)C1NO1 | C/C=C(/OC(=O)C1NO1)PCN | 159 ± 4 | -77 ± 4
CCO/N=C/Br.NNC(N)=S | CCONC(Br)SC(=N)NN | 146 ± 3 | -2 ± 3
CC#CCN.O[C@H]1C[C@H]1BS | C/C(=C\CN)O[C@H]1C[C@H]1BS | 235 ± 3 | -131 ± 3